Isomers, calculated energies in kcal/mol (gas phase, no zero-point energy; best shapes found; ±0.6 kcal/mol)

isomer,energy
NC(S)(Cl)C1=CCCC1,0.0
C=C/C=C(\C)C(N)(S)Cl,14.1
C=C(C1CC1)C(N)(S)Cl,25.6
C[C@@]1(C2CC2)N[C@]1(S)Cl,37.1
C=C(C1CC1)C([NH3+])([S-])Cl,46.9